Isomers, calculated energies in kcal/mol (gas phase, electronic energies; best shapes found; from a machine-learned potential, ±0.5 kcal/mol)

CN1[SiH2]CCC1N  0.0
C[C@H]1[SiH2]N(C)[C@@H]1N  13.9
C=CC(N)N(C)[SiH3]  25.0
C[C@H]1N[C@H]1N(C)[SiH3]  33.3
C=[C-]C(N)[NH+](C)[SiH3]  89.6

---

C=C(C)C#C[C@H](Cl)[C@H](C)F  0.0
CC(C)=C=C1[C@H](Cl)[C@]1(C)F  19.8
C[C@H](F)[C@@H](Cl)C1=C2C[C@@]21C  39.8